Computed reactions, easiest found (electronic energies, gas phase; reactants and products apart; closed-shell steps only)

**CC[C@@]1(C)SCOC[C@@H]1C=N**
* C=C(CC)SCOC/C=C\N, energy change 86 ± 3 kJ/mol   barrier 247 ± 3 kJ/mol

**C=CNCCCC(Br)=C=C=O**
* C=CCC(Br)=C=C=O.CC=N, energy change 72 ± 3 kJ/mol   barrier 247 ± 3 kJ/mol
* C/C=N/CCCC(Br)=C=C=O, energy change -21 ± 3 kJ/mol   barrier 268 ± 3 kJ/mol  ([1,3] hydrogen shift)
* C=CNCC/C=C(\Br)C#CO, energy change 81 ± 3 kJ/mol   barrier 339 ± 3 kJ/mol  ([1,5] hydrogen shift)
* O=C=C=C(Br)C1CCNCC1, energy change -70 ± 3 kJ/mol   barrier 383 ± 3 kJ/mol

**C[C@@](N)(O)[C@@H](O)C=O**
* CC(=O)C(O)C=O.N, energy change 47 ± 2 kJ/mol   barrier 171 ± 2 kJ/mol  (loss of ammonia)
* CC(=N)O.O/C=C/O, energy change 109 ± 2 kJ/mol   barrier 194 ± 2 kJ/mol
* C[C@]1(O)N[C@@H](O)[C@@H]1O, energy change 58 ± 2 kJ/mol   barrier 235 ± 3 kJ/mol
* CC(=N)C(O)C=O.O, energy change 59 ± 2 kJ/mol   barrier 241 ± 2 kJ/mol  (loss of water)
* CC(N)O.O=CC=O, energy change 114 ± 2 kJ/mol   barrier 443 ± 2 kJ/mol

**CC#C/C=C(\S)Br**
* CC=C=CC(=S)Br, energy change -13 ± 2 kJ/mol   barrier 129 ± 2 kJ/mol  ([1,5] hydrogen shift)
* Br.CC#CC=C=S, energy change 88 ± 2 kJ/mol   barrier 224 ± 2 kJ/mol  (loss of hydrogen bromide)

**BrC1N=NS1.N#COC(N)=O**
* N#COC(N)(O)N1N=C(Br)S1, energy change -5 ± 3 kJ/mol   barrier 169 ± 3 kJ/mol  (addition)

**COC1(S)C=CCC1**
* CO.S=C1C=CCC1, energy change 32 ± 2 kJ/mol   barrier 159 ± 2 kJ/mol  (loss of methanol)
* COC1=CC=CC1.S, energy change 62 ± 2 kJ/mol   barrier 166 ± 2 kJ/mol  (loss of hydrogen sulfide)
* COC1=CCC=C1.S, energy change 60 ± 2 kJ/mol   barrier 189 ± 2 kJ/mol  (loss of hydrogen sulfide)
* C=O.SC1=CCCC1, energy change 45 ± 2 kJ/mol   barrier 205 ± 2 kJ/mol  (loss of formaldehyde)
* C=CCCC(=S)OC, energy change 5 ± 2 kJ/mol   barrier 233 ± 9 kJ/mol
* CO.SC1=CC=CC1, energy change 57 ± 2 kJ/mol   barrier 240 ± 3 kJ/mol  (loss of methanol)
* CO[C@@]12CCC[C@@H]1S2, energy change -23 ± 2 kJ/mol   barrier 249 ± 2 kJ/mol

**C/C=C1/NC=C1Br**
* CC=C=C(Br)C=N, energy change -33 ± 2 kJ/mol   barrier 136 ± 2 kJ/mol  (ring opening)
* CCC1=NC=C1Br, energy change 88 ± 2 kJ/mol   barrier 289 ± 2 kJ/mol  ([1,3] hydrogen shift)

**CC1(C)C[Br+]1**
* CC1C[Br+]C1, energy change 54 ± 2 kJ/mol   barrier 148 ± 2 kJ/mol
* CC[C+](C)Br, energy change 22 ± 2 kJ/mol   barrier 153 ± 2 kJ/mol

**CC(=O)CC#[N+][O-]**
* O=C1CC(=NO)C1, energy change -15 ± 2 kJ/mol   barrier 233 ± 2 kJ/mol
* C=C=NOC(C)=O, energy change 4 ± 2 kJ/mol   barrier 275 ± 2 kJ/mol  ([1,4] shift of a group)
* CC(=O)C=C=NO, energy change 18 ± 2 kJ/mol   barrier 289 ± 2 kJ/mol  ([1,4] hydrogen shift)

**[O-][N+]#CC(F)F**
* ON=C=C(F)F, energy change 73 ± 2 kJ/mol   barrier 280 ± 2 kJ/mol  ([1,4] hydrogen shift)
* O=NC=C(F)F, energy change 21 ± 2 kJ/mol   barrier 300 ± 2 kJ/mol  ([1,2] hydrogen shift)
* O=N/C(F)=C/F, energy change 45 ± 2 kJ/mol   barrier 330 ± 2 kJ/mol  ([1,2] shift of a group)
* [O-][N+](F)=C=CF, energy change 270 ± 2 kJ/mol   barrier 340 ± 2 kJ/mol  ([1,3] shift of a group)

**COCC#[N+][O-]**
* COC=C=NO, energy change 30 ± 2 kJ/mol   barrier 253 ± 2 kJ/mol  ([1,4] hydrogen shift)
* [C-]#[N+]OCOC, energy change 70 ± 2 kJ/mol   barrier 273 ± 2 kJ/mol  ([1,3] shift of a group)
* ON=C1COC1, energy change -27 ± 2 kJ/mol   barrier 277 ± 2 kJ/mol
* C=C=[NH+][O-].C=O, energy change 162 ± 2 kJ/mol   barrier 287 ± 2 kJ/mol  (loss of formaldehyde)

**Cc1ccc(C#[N+][O-])cc1**
* CC1=CC2ON=C=C2C=C1, energy change 304 ± 9 kJ/mol   barrier 324 ± 9 kJ/mol  (ring closure (ring of 5))
* [O-][N+]#CC1=C[C@@H]2C[C@@H]2C=C1, energy change 157 ± 3 kJ/mol   barrier 352 ± 9 kJ/mol
* [C-]#[N+]Oc1ccc(C)cc1, energy change 115 ± 3 kJ/mol   barrier 425 ± 3 kJ/mol  ([1,3] shift of a group)